Loss of ammonia: 6 computed examples (gas phase, electronic energies; products apart; closed-shell steps only; ±0.6 kcal/mol)

barrier, reaction energy in kcal/mol
C/C(=C/O)P(C)N | C/P=C(\C)C=O.N | 26.5 | 21.6
C[C@H](ON)[C@@](C)(N)O | CC(=O)C(C)ON.N | 39.3 | 9.9
NC1NCC=C1C=O | N.O=CC1=CCN=C1 | 53.5 | 6.1
NC(NC1CC1)C(=O)O | N.O=C(O)/C=N\C1CC1 | 59.3 | 12.7
NC1CCC=C1OC=S | N.S=COC1=CCC=C1 | 61.7 | 13.1
COC1(N)CCCO1 | COC1=CCCO1.N | 73.6 | 21.9